Loss of methane, calculated (electronic energies, gas phase; products apart; closed-shell steps only; from a machine-learned potential)

barrier, reaction energy in kcal/mol
C[Si]1(C)CCCC1 | C.C[Si@@]12CC[C@@H]1C2 | 106.3 ± 0.5 | 57.7 ± 0.5
C/C=N/C(C)(O)C(=O)CC | C.C/C=N/C(=O)C(=O)CC | 93.7 ± 0.8 | 13.0 ± 0.7
CC(=O)NC(N)C(=O)NC[SiH3] | C.NC(N=C=O)C(=O)NC[SiH3] | 91.6 ± 0.8 | 19.4 ± 0.8
C[C@@H](S)[C@]1(ON)CCO1 | C.NOC1(C=S)CCO1 | 93.2 ± 2.1 | 24.8 ± 0.6
CCC#C[Si](C)(Cl)CC | C.C/C=[Si](\Cl)C#CCC | 96.8 ± 0.6 | 56.4 ± 0.6
COCOC1=CCC1 | C.O=COC1=CCC1 | 88.6 ± 2.0 | -12.9 ± 0.3
C/C(O)=C(\CCS)C(C)C | C.C/C=C(/CCS)C(C)=O | 64.3 ± 0.7 | 8.4 ± 0.7
CCO/C(C#N)=C(\C)O | C.CCOC(=C=O)C#N | 95.3 ± 0.6 | 28.8 ± 0.6
C/C=C(CC)/N=N/C | C.C=CC(=C)/N=N/C | 83.7 ± 2.1 | 23.7 ± 0.6
CC(=O)CNC(=O)CN | C.NCC(=O)NC=C=O | 92.3 ± 0.6 | 31.3 ± 0.6